Calculated reactions (gas phase, electronic energies; relative to separate molecules)

CO/C=C/C(N)F
  CO/C=C/C=N.F   barrier 37 ± 1 kcal/mol  (loss of hydrogen fluoride)
  COC(F)/C=C/N   barrier 40 ± 1 kcal/mol  ([1,3] shift of a group)
  CO/C=[C-]/C([NH3+])F   barrier 75 ± 1 kcal/mol  ([1,3] hydrogen shift)
  COC(N)/C=C/F   barrier 77 ± 1 kcal/mol  ([1,3] shift of a group)
  C=COC.N=CF   barrier 81 ± 2 kcal/mol
  C#CC(N)F.CO   barrier 82 ± 1 kcal/mol  (loss of methanol)

CCCC1(C)[BH-](CO)C1=C=[NH2+]
  CCCC1(C)C2C(=[NH2+])[B-]21CO   barrier 42 ± 1 kcal/mol

NNC(=S)Cl.[O-]c1c[n+]#co1
  [C-]#[N+]C(S/C(Cl)=N/N)C(=O)O   barrier 5 ± 1 kcal/mol

CCC(CC)/C(S)=N/O
  CCC(CC)N=C=S.O   barrier 37 ± 1 kcal/mol  (loss of water)
  CCC(CC)=C(S)NO   barrier 75 ± 1 kcal/mol  ([1,3] hydrogen shift)
  CCC(=C=NO)CC.S   barrier 85 ± 1 kcal/mol  (loss of hydrogen sulfide)

C[SiH2][C@@H]1C(C)=NCO[C@H]1C
  C/C=C\C(C)=N/CO[SiH2]C   barrier 42 ± 1 kcal/mol
  C=N/C(C)=C\[SiH2]C.CC=O   barrier 54 ± 1 kcal/mol  (retro-[4+2] cycloaddition)
  C/C=C([SiH2]C)/C(C)=N\CO   barrier 64 ± 1 kcal/mol
  C=C1NCO[C@@H](C)[C@@H]1[SiH2]C   barrier 66 ± 1 kcal/mol  ([1,3] hydrogen shift)
  C=CC([SiH2]C)/C(C)=N\CO   barrier 74 ± 1 kcal/mol